Computed reactions, easiest found (gas phase, electronic energies; products apart; closed-shell steps only; ±0.8 kcal/mol)

reaction, barrier, reaction energy (kcal/mol)
COCN(C=O)CCC(=O)O -> C=CC(=O)O.COC/N=C/O | 58.5 | 35.0
COCN(C=O)CCC(=O)O -> CCN(C=O)COC.O=C=O | 80.6 | -2.1
COCN(C=O)CCC(=O)O -> C=O.CN(C=O)CCC(=O)O | 83.2 | 13.9
COCN(C=O)CCC(=O)O -> COC1C(=O)CCN1C=O.O | 87.0 | 20.4
COCN(C=O)CCC(=O)O -> CCC(=O)O.COCN=C=O | 100.6 | 11.8
C=C(O)/C=C(\C)S -> C=C(S)/C=C(\C)O | 36.4 | -0.2
C=C(O)/C=C(\C)S -> CC(=S)/C=C(/C)O | 58.1 | -18.1
C=C(O)/C=C(\C)S -> C.C=C(O)C=C=S | 98.2 | 21.3
CC(=O)OCN(C=O)CC(F)(F)F -> C=NCC(F)(F)F.CC(=O)OC=O | 46.6 | 32.2
CC(=O)OCN(C=O)CC(F)(F)F -> C=C=O.O=CN(CO)CC(F)(F)F | 76.7 | 38.4
CC(=O)OCN(C=O)CC(F)(F)F -> CC(=O)OCN(C=O)C=C(F)F.F | 77.7 | 33.1
CC(=O)OCN(C=O)CC(F)(F)F -> CC(=O)OCNCC(F)(F)F.[C-]#[O+] | 83.4 | 15.5
CC(=O)OCN(C=O)CC(F)(F)F -> C=NC=O.CC(=O)OCC(F)(F)F | 103.1 | 33.9
S=C=C1C2C[N+]12[BH-]1CC1 -> S=C1CCBN2CC=C12 | 16.6 | -104.3